Computed reactions and their energies (gas phase, no zero-point energy; from a machine-learned potential, ±0.5 kcal/mol)

reaction, reaction energy (kcal/mol)
N=C(Br)C=S>>N=C1SC1Br  6
N=C(Br)C=S>>N=C=CSBr  5
N=C(Br)C=S>>SC1N=C1Br  25
N=C(Br)C=S>>S=C/C=N\Br  19